Loss of ethylene, calculated reaction energy (gas phase, no zero-point energy; products apart; closed-shell steps only; machine-learned potential, ±0.5 kcal/mol)

(reaction energy; kcal/mol)
CCN(C#CF)C(C)C>>C=C.CC(C)N=C=CF  -2.2
CCN(S)C#CO>>C=C.OC=C=NS  3.7
CCO/C(C)=C1/NS1>>C=C.CC(=O)C1NS1  -3.4
CCCC#CCF>>C=C.C=C=CCF  26.6
C=C/N=C\C(=O)NCC>>C=C.C=C/N=C\C(=N)O  33.6
CCN1CCCCC1[SiH3]>>C=C.[SiH3]C1CCCCN1  20.9
C=C(O)C(=C=O)CC>>C=C.C=C(O)C#CO  60.2
CCN(C#CF)C(C)C>>C=C.CC(C)NC#CF  21.8
C=CC(N)=S>>C=C.N=C=S  19.1
C=CC(C)(CC)C(=C)CC>>C=C.C=CC(C)(C=C)CC  27.0